[1,6] hydrogen shift: 4 computed examples (gas phase, no zero-point energy; closed-shell steps only; ±3 kJ/mol)

(barrier, reaction energy; kJ/mol)
CB1C=CC(=O)C(Cl)=C1Cl → C=[B-]1C=CC(=[OH+])C(Cl)=C1Cl: 411, 74
C=C1CN1/C(C(=O)O)=C(/N)O → CC1=[N+](/C(C(=O)[O-])=C(/N)O)C1: 133, 87
CN=C=C(C)/C(N)=C\F → C=N[C]/C(C)=C(/N)CF: 217, 44
C=CN(C)C(C)C(=O)O → C/C=[N+](/C)C(C)C(=O)[O-]: 104, 61